Calculated reactions and barriers (gas phase, electronic energies; relative to separate molecules; products apart, ions in contact)

CC1=N[NH:3]C1N.O=N[P:1]1C=[CH:2]1 → CC1=N[N:3]([P:1](C=[CH2:2])N=O)C1N (two become one): broken P1-C2, N3-H4; formed P1-N3, C2-H4; Ea = 29.9 ± 2.1 kcal/mol, ΔE = -44.7 ± 2.1 kcal/mol

CC=[C:3]=C(O)[SH:4].Oc1n[cH:1][cH:2]o1 → C/C=[C:3](/C(O)=[S:4])[CH:1]1N=C(O)O[CH2:2]1 (addition): broken S4-H5; formed C1-C3, C2-H5; Ea = 24.0 ± 0.9 kcal/mol, ΔE = -46.7 ± 0.8 kcal/mol

CC=C=C(S)[OH:3].Oc1n[cH:1][cH:2]o1 → CC=C=C(S)[O:3][CH:2]1OC(O)=N[CH2:1]1 (addition): broken O3-H4; formed C1-H4, C2-O3; Ea = 50.7 ± 0.8 kcal/mol, ΔE = -12.5 ± 0.8 kcal/mol

F[B-:2](F)(/[O+]=[CH:1]/CC1CC1)[F:3] → F[B:2](F)O[CH:1](CC1CC1)[F:3] ([1,3] shift of a group): broken B2-F3; formed C1-F3; Ea = 29.7 ± 0.7 kcal/mol, ΔE = 4.1 ± 0.7 kcal/mol

F[B-](F)(F)/[O+:2]=C/[CH2:1][CH:3]1C[CH2:4]1 → C1[CH:3]=[CH:4]1.F[B-](F)(F)[OH+:2]C=[CH2:1] (fragmentation): broken C1-C3, C4-H5; formed O2-H5; Ea = 74.0 ± 0.7 kcal/mol, ΔE = 64.2 ± 0.7 kcal/mol

B1C[CH2:4]C=[C:3]1C[CH:2]=[S:1] → B1C[CH:4]=C[C@:3]12C[C@H:2]2[SH:1] (rearrangement): broken C4-H5; formed S1-H5, C2-C3; Ea = 34.8 ± 0.6 kcal/mol, ΔE = 9.1 ± 0.6 kcal/mol

C1=C(C[CH:2]=[S:1])[BH:3]CC1 → C1=C2C[CH2:2][S:1][B:3]2CC1 (rearrangement): broken B3-H4; formed S1-B3, C2-H4; Ea = 38.9 ± 0.6 kcal/mol, ΔE = -41.2 ± 0.6 kcal/mol

B1CC[CH:4]=C1[CH2:3][CH:2]=[S:1] → B1CC[CH:4]2C1=[CH:3][CH2:2][S:1]2 (rearrangement): broken C3-H5; formed S1-C4, C2-H5; Ea = 43.6 ± 0.6 kcal/mol, ΔE = -12.3 ± 0.6 kcal/mol

B1CC[CH:4]=[C:3]1[CH2:2]C=[S:1] → B1CC[C@H:4]2[S:1]C=[CH:2][C@H:3]12 (rearrangement): broken C2-H5; formed S1-C4, C3-H5; Ea = 46.3 ± 2.1 kcal/mol, ΔE = -4.6 ± 0.6 kcal/mol

S=CCC1=C[CH2:1][CH2:2][BH:3]1 → S=CC/C(=C/[CH:1]=[CH2:2])[BH2:3] (rearrangement): broken C1-H4, C2-B3; formed B3-H4; Ea = 56.5 ± 0.6 kcal/mol, ΔE = 26.5 ± 0.6 kcal/mol

C(C1=[CH:3]CC[BH:4]1)[CH:2]=[S:1] → C1C2=[B:4]CC[CH:3]2[S:1][CH2:2]1 (rearrangement): broken B4-H5; formed S1-C3, C2-H5; Ea = 70.7 ± 0.6 kcal/mol, ΔE = 23.5 ± 0.6 kcal/mol

CC[CH:1]=[C:2]=S.NC1CCN1[SH:3] → CC[CH2:1][C:2](=S)[S:3]N1CCC1N (addition): broken S3-H4; formed C1-H4, C2-S3; Ea = 36.4 ± 0.8 kcal/mol, ΔE = -34.9 ± 0.8 kcal/mol

CC[CH:1]=C=S.SN1CCC1[NH2:2] → CC[C@H:1]([C-]=S)[NH2+:2][C@@H]1CCN1S (addition): formed C1-N2; Ea = 57.0 ± 0.8 kcal/mol, ΔE = 49.6 ± 0.8 kcal/mol

CC[CH:1]=[C:2]=[S:3].NC1N(S)[CH2:5][CH2:4]1 → CC[C@@H:1]1[C@:2]2([S:3]1)[CH2:4][C@H](N)N(S)[CH2:5]2 (two become one): broken C4-C5; formed C1-S3, C2-C4, C2-C5; Ea = 64.6 ± 0.8 kcal/mol, ΔE = -42.8 ± 0.8 kcal/mol

CN[C:1](C)(N=[O:4])[CH2:2][OH:3] → CN/[C:1](C)=N/[OH:4].[CH2:2]=[O:3] (loss of formaldehyde): broken C1-C2, O3-H5; formed O4-H5; Ea = 27.6 ± 0.6 kcal/mol, ΔE = -1.7 ± 0.6 kcal/mol

CN[C:1](CO)([CH3:2])[N:3]=O → CN[C:1](CO)=[CH2:2].O=[NH:3] (fragmentation): broken C1-N3, C2-H4; formed N3-H4; Ea = 49.5 ± 0.6 kcal/mol, ΔE = 26.6 ± 0.6 kcal/mol

CC(N=O)([NH:1]C)[CH2:2]O → CC(N=O)([NH2+:1]C)[CH-:2]O ([1,3] hydrogen shift): broken C2-H3; formed N1-H3; Ea = 71.5 ± 0.6 kcal/mol, ΔE = 60.2 ± 0.6 kcal/mol

CS[Si:1]1(C)C[S:2]1.F[c:3]1o[s+]nc1[O-:4] → CS[Si@:1]1(C)C[S:2][C@:3]2(F)OSN=C2[O:4]1 (two become one): broken Si1-S2; formed Si1-O4, S2-C3; Ea = -0.6 ± 0.9 kcal/mol, ΔE = -67.7 ± 0.9 kcal/mol

CS[Si]1([CH3:1])CS1.F[c:2]1o[s+]nc1[O-:3] → CS[Si@]1([CH2:1][C@:2]2(F)OSN=C2[OH:3])CS1 (addition): broken C1-H4; formed C1-C2, H4-O3; Ea = 38.0 ± 0.9 kcal/mol, ΔE = -40.5 ± 0.9 kcal/mol

C[Si]1(S[CH3:1])CS1.Fc1o[s+]nc1[O-:2] → C[Si]1([S+]=[CH2:1])CS1.FC1=C([OH:2])[N-]SO1 (hydrogen transfer between molecules): broken C1-H3; formed H3-O2; Ea = 41.9 ± 2.2 kcal/mol, ΔE = 33.5 ± 2.2 kcal/mol

C1CC1C([S:3][S:2][CH3:1])=[O:4] → C1CC1C(=[S:3])[OH:4].[CH2:1]=[S:2] (fragmentation): broken C1-H5, S2-S3; formed O4-H5; Ea = 50.2 ± 0.6 kcal/mol, ΔE = 34.5 ± 0.6 kcal/mol

CS[S:1][C:2](=O)[CH:3]1CC1 → CS[SH:1].O=[C:2]=[C:3]1CC1 (fragmentation): broken S1-C2, C3-H4; formed S1-H4; Ea = 70.2 ± 0.6 kcal/mol, ΔE = 47.5 ± 0.6 kcal/mol

CSSC(=[O:1])[CH:2]1CC1 → CSSC([OH:1])=[C:2]1CC1 ([1,3] hydrogen shift): broken C2-H3; formed O1-H3; Ea = 77.1 ± 0.6 kcal/mol, ΔE = 29.3 ± 0.6 kcal/mol

CSS[C:1](C1C[CH2:3]1)=[O:2] → CSS[C:1]1([OH:2])[C@H]2C[C@@H:3]21 (rearrangement): broken C3-H4; formed C1-C3, O2-H4; Ea = 77.9 ± 0.6 kcal/mol, ΔE = 38.7 ± 0.6 kcal/mol